Calculated reactions (electronic energies, gas phase; ±0.6 kcal/mol)

OCn1[nH]occo1
* C=O.c1co[nH][nH]o1, barrier 47.3 kcal/mol  (loss of formaldehyde)